Computed barriers and reaction energies (gas phase, no zero-point energy; reactants and products apart; closed-shell steps only)

reactant: C[C:1](S)(N=[C:3]=O)[SH:2]
product: C/[C:1](S)=N\[C:3](=O)[SH:2]
bonds: broken C1–S2; formed S2–C3
reaction energy: -4 ± 2 kJ/mol
barrier: 152 ± 2 kJ/mol

reactant: C[C:1](S)([SH:2])[N:3]=C=[O:4]
product: C(#[N:3])[OH:4].C[C:1](S)=[S:2]
bonds: broken C1–N3, S2–H5; formed O4–H5
reaction energy: 124 ± 2 kJ/mol
barrier: 173 ± 2 kJ/mol

reactant: C[C:1](N=C=O)([SH:2])[SH:3]
product: C[C:1](N=C=O)=[S:3].[SH2:2]
bonds: broken C1–S2, S3–H4; formed S2–H4
reaction energy: 36 ± 2 kJ/mol
barrier: 181 ± 2 kJ/mol

reactant: C[C:1](S)([SH:2])[N:3]=C=O
product: C[C:1](S)=[S:2].O=C=[NH:3]
bonds: broken C1–N3, S2–H4; formed N3–H4
reaction energy: 21 ± 2 kJ/mol
barrier: 188 ± 2 kJ/mol

reactant: S[C:2](S)([CH3:1])[N:3]=C=[O:4]
product: C(#[N:3])[OH:4].S[C:2](S)=[CH2:1]
bonds: broken C1–H5, C2–N3; formed O4–H5
reaction energy: 166 ± 2 kJ/mol
barrier: 216 ± 2 kJ/mol

reactant: O=C=N[C:2](S)([CH3:1])[SH:3]
product: O=C=N[C:2](S)=[S:3].[CH4:1]
bonds: broken C1–C2, S3–H4; formed C1–H4
reaction energy: 33 ± 2 kJ/mol
barrier: 341 ± 2 kJ/mol


reactant: C[C:1]12CCC(=N[CH2:2]1)N2
product: C[C:1]1=[NH+][C-](N=[CH2:2])CC1
bonds: broken C1–C2
reaction energy: -59 ± 9 kJ/mol
barrier: 121 ± 2 kJ/mol

reactant: CC12CCC(=[N:1]C1)[NH:2]2
product: CC12CCC(=[N:2]1)[NH:1]C2
bonds: broken N2–H3; formed N1–H3
reaction energy: 95 ± 9 kJ/mol
barrier: 288 ± 2 kJ/mol


reactant: C=C[CH2:1][C:2](CC)(CC(C)C)[F:3]
product: C=C/[CH:1]=[C:2](\CC)CC(C)C.[FH:3]
bonds: broken C1–H4, C2–F3; formed F3–H4
reaction energy: 49 ± 3 kJ/mol
barrier: 252 ± 3 kJ/mol

reactant: CC(C)C[C:3](F)([CH2:2]C=[CH2:1])[CH2:4]C
product: C([CH3:1])=[CH2:2].CC(C)C/[C:3](F)=[CH:4]\C
bonds: broken C2–C3, C4–H5; formed C1–H5
reaction energy: 95 ± 3 kJ/mol
barrier: 272 ± 3 kJ/mol

reactant: CCC(F)(C[CH:2]=[CH2:1])C[CH:3](C)C
product: CC[C@@]1(F)C[C@H:2]([CH3:1])[C:3](C)(C)C1
bonds: broken C3–H4; formed C1–H4, C2–C3
reaction energy: -88 ± 3 kJ/mol
barrier: 360 ± 3 kJ/mol

reactant: C=C[CH2:1][C:2](F)(CC)[CH2:3]C(C)C
product: C=C/[CH:1]=[C:2](/F)CC.CC(C)[CH3:3]
bonds: broken C1–H4, C2–C3; formed C3–H4
reaction energy: 82 ± 3 kJ/mol
barrier: 392 ± 9 kJ/mol

reactant: CCC(F)(C[CH:2]=[CH2:1])C[CH:3](C)C
product: CCC1(F)C[CH2:2][CH2:1][C:3](C)(C)C1
bonds: broken C3–H4; formed C1–C3, C2–H4
reaction energy: -103 ± 3 kJ/mol
barrier: 411 ± 4 kJ/mol


reactant: CC(=[C:1]=N)[N:2]=O.CC1(O)N[CH:4]=[CH:3]1
product: CC1=[N+:2]([O-])[C@@H:4]2N[C@](C)(O)[C@@H:3]2[C:1]1=N
bonds: formed C1–C3, N2–C4
reaction energy: -290 ± 4 kJ/mol
barrier: 57 ± 4 kJ/mol

reactant: CC1(O)[CH:3]=C[NH:4]1.C[C:1](N=O)=[C:2]=N
product: C[C@@]1(O)[C@H:3]([C@@:1](C)(N=O)[CH:2]=N)C=[N:4]1
bonds: broken N4–H5; formed C1–C3, C2–H5
reaction energy: -134 ± 4 kJ/mol
barrier: 185 ± 4 kJ/mol

reactant: CC(N=[O:2])=[C:1]=N.CC1(O)C=[CH:3]N1
product: C/C(=N\[OH:2])[C:1](=N)[C:3]1=CC(C)(O)N1
bonds: broken C3–H4; formed C1–C3, O2–H4
reaction energy: -219 ± 4 kJ/mol
barrier: 270 ± 4 kJ/mol


reactant: ClC#C[C:1]1=[CH:2][S:3]1
product: ClC#C[CH:1]=[C:2]=[S:3]
bonds: broken C1–S3, C2–H4; formed C1–H4
reaction energy: -119 ± 2 kJ/mol
barrier: 95 ± 9 kJ/mol

reactant: Cl[C:1]#C[C:2]1=C[S:3]1
product: Cl[C:1]1=C=[C:2]=C[S:3]1
bonds: broken C2–S3; formed C1–S3
reaction energy: 14 ± 2 kJ/mol
barrier: 148 ± 2 kJ/mol


reactant: S=C1[CH2:1][C:2]12CCS2
product: [S-]C(=[CH2:1])[C:2]1=[S+]CC1
bonds: broken C1–C2
reaction energy: 10 ± 9 kJ/mol
barrier: 57 ± 2 kJ/mol

reactant: C1C[C:3]2(S1)C(=[S:1])[CH2:2]2
product: C1C[C:3]2(S1)C(=[CH2:2])[S:1]2
bonds: broken C2–C3; formed S1–C3
reaction energy: -54 ± 2 kJ/mol
barrier: 62 ± 2 kJ/mol

reactant: S=[C:1]1[CH2:2][C:3]12CC[S:4]2
product: S=[C:1]1[C:3](=[CH2:2])CC[S:4]1
bonds: broken C1–C2, C3–S4; formed C1–S4
reaction energy: -194 ± 2 kJ/mol
barrier: 179 ± 2 kJ/mol

reactant: S=[C:1]1[CH2:2][C:3]12SC[CH2:4]2
product: S=[C:1]1[C:3](=[CH2:2])SC[CH2:4]1
bonds: broken C1–C2, C3–C4; formed C1–C4
reaction energy: -171 ± 2 kJ/mol
barrier: 233 ± 2 kJ/mol


reactant: CCC(C)(SS)[N:1](C(C)=[S:3])[NH2:2]
product: CCC(C)(SS)/[N:1]=C(\C)[S:3][NH2:2]
bonds: broken N1–N2; formed N2–S3
reaction energy: -53 ± 3 kJ/mol
barrier: 254 ± 9 kJ/mol


reactant: CCN/[N:1]=C(/C)[C:2](=N)[CH2:3][OH:4]
product: CCN[NH:1]C(C)=[C:2]=N.[CH2:3]=[O:4]
bonds: broken C2–C3, O4–H5; formed N1–H5
reaction energy: 188 ± 3 kJ/mol
barrier: 244 ± 3 kJ/mol

reactant: C/C(C(=N)CO)=[N:3]/[NH:2][CH2:1]C
product: CC(C(=N)CO)=[NH:3].C[CH:1]=[NH:2]
bonds: broken C1–H4, N2–N3; formed N3–H4
reaction energy: -22 ± 3 kJ/mol
barrier: 256 ± 9 kJ/mol

reactant: CCN/[N:1]=[C:2](/C)C(=N)C[OH:3]
product: CCN[NH:1][C:2]1(C)C(=N)C[O:3]1
bonds: broken O3–H4; formed N1–H4, C2–O3
reaction energy: 64 ± 3 kJ/mol
barrier: 293 ± 3 kJ/mol

reactant: CCN/N=C(/C)C(=[NH:1])[CH2:2]O
product: CCN/N=C(C)\C([NH2:1])=[CH:2]/O
bonds: broken C2–H3; formed N1–H3
reaction energy: -9 ± 3 kJ/mol
barrier: 345 ± 3 kJ/mol


reactant: C[C:1](CC1C[NH+]1[BH2-:3]O)=[O:2]
product: C[CH:1]1CC2C[NH+]2[BH-:3](O)[O:2]1
bonds: broken B3–H4; formed C1–H4, O2–B3
reaction energy: -146 ± 3 kJ/mol
barrier: 141 ± 3 kJ/mol

reactant: CC(=O)CC1[CH2:1][NH+:2]1[BH2-:3]O
product: CC(=O)CC([CH3:1])[NH:2][BH:3]O
bonds: broken C1–N2, B3–H4; formed C1–H4
reaction energy: -235 ± 3 kJ/mol
barrier: 225 ± 3 kJ/mol

reactant: C[C:1](CC1C[NH+]1[BH2-:3]O)=[O:2]
product: C[C:1]1([OH:2])CC2C[NH+]2[BH-:3]1O
bonds: broken B3–H4; formed C1–B3, O2–H4
reaction energy: -55 ± 3 kJ/mol
barrier: 239 ± 3 kJ/mol

reactant: CC(=O)C[CH:3]1[CH2:1][NH+:2]1[BH2-]O
product: CC(=O)C/[C:3]([CH3:1])=[NH+:2]\[BH2-]O
bonds: broken C1–N2, C3–H4; formed C1–H4
reaction energy: -94 ± 3 kJ/mol
barrier: 253 ± 9 kJ/mol

reactant: O[BH2-][NH+]1CC1CC([CH3:1])=[O:2]
product: O[BH2-][NH+]1CC1CC(=[CH2:1])[OH:2]
bonds: broken C1–H3; formed O2–H3
reaction energy: 46 ± 3 kJ/mol
barrier: 287 ± 3 kJ/mol


reactant: C[CH2:4][CH2:3][CH:2](C=[CH2:1])[SiH2]F
product: C[CH:4]=[CH2:3].F[SiH2]/[CH:2]=C/[CH3:1]
bonds: broken C2–C3, C4–H5; formed C1–H5
reaction energy: 87 ± 2 kJ/mol
barrier: 239 ± 2 kJ/mol

reactant: CC[CH2:3][CH:2](C=[CH2:1])[SiH2:4]F
product: CC[CH:3](/[CH:2]=C\[CH3:1])[SiH2:4]F
bonds: broken C2–Si4, C3–H5; formed C1–H5, C3–Si4
reaction energy: -8 ± 2 kJ/mol
barrier: 291 ± 2 kJ/mol

reactant: C=C[CH:1](CCC)[SiH2:2][F:3]
product: C=C[C:1](CCC)=[SiH2:2].[FH:3]
bonds: broken C1–H4, Si2–F3; formed F3–H4
reaction energy: 335 ± 2 kJ/mol
barrier: 357 ± 2 kJ/mol

reactant: C=[CH:1][CH:2](CCC)[SiH2:3]F
product: C=[CH:1][SiH:3](F)[CH2:2]CCC
bonds: broken C1–C2, Si3–H4; formed C1–Si3, C2–H4
reaction energy: -37 ± 2 kJ/mol
barrier: 383 ± 2 kJ/mol

reactant: F[SiH2]C(CC[CH3:3])[CH:2]=[CH2:1]
product: F[SiH2][C@H]1CC[CH2:3][C@@H:2]1[CH3:1]
bonds: broken C3–H4; formed C1–H4, C2–C3
reaction energy: -65 ± 2 kJ/mol
barrier: 384 ± 2 kJ/mol

reactant: C[CH2:3]CC([SiH2]F)[CH:2]=[CH2:1]
product: C[C@@H:3]1C[C@H]([SiH2]F)[CH2:2][CH2:1]1
bonds: broken C3–H4; formed C1–C3, C2–H4
reaction energy: -64 ± 2 kJ/mol
barrier: 433 ± 2 kJ/mol


reactant: C=[C:1]=C(C(C)(Cl)CC)[CH2:2][O:3][CH3:4]
product: C=[CH:1]C(C(C)(Cl)CC)=[CH2:2].[O:3]=[CH2:4]
bonds: broken C2–O3, C4–H5; formed C1–H5
reaction energy: -4 ± 3 kJ/mol
barrier: 193 ± 3 kJ/mol

reactant: C=C=C(COC)[C:1](CC)([CH3:2])[Cl:3]
product: C=C=C(COC)[C:1](CC)=[CH2:2].[ClH:3]
bonds: broken C1–Cl3, C2–H4; formed Cl3–H4
reaction energy: 77 ± 3 kJ/mol
barrier: 197 ± 3 kJ/mol

reactant: CCC(C)(Cl)C(=C=[CH2:1])[CH2:2][O:3]C
product: CCC(C)(Cl)C(C#[CH:1])=[CH2:2].C[OH:3]
bonds: broken C1–H4, C2–O3; formed O3–H4
reaction energy: 68 ± 3 kJ/mol
barrier: 268 ± 3 kJ/mol


reactant: O[C:2]1(/C(Cl)=N\[OH:1])C[O:3]1
product: O/[C:2](C[OH:3])=C(\Cl)N=[O:1]
bonds: broken O1–H4, C2–O3; formed O3–H4
reaction energy: 5 ± 2 kJ/mol
barrier: 113 ± 2 kJ/mol

reactant: Cl/C(=N/[OH:1])[C:2]1([OH:3])C[O:4]1
product: Cl/C(=N/[OH:1])[C:2](C[OH:4])=[O:3]
bonds: broken O1–H5, C2–O4, O3–H6; formed O1–H6, O4–H5
reaction energy: -78 ± 2 kJ/mol
barrier: 169 ± 2 kJ/mol

reactant: Cl/C(=N/[OH:1])[C:2]1([OH:3])CO1
product: Cl/C(N=[O:1])=[C:2]1/CO1.[OH2:3]
bonds: broken O1–H4, C2–O3; formed O3–H4
reaction energy: 149 ± 2 kJ/mol
barrier: 233 ± 2 kJ/mol

reactant: Cl/C(=N/[OH:1])[C:2]1([OH:3])CO1
product: Cl/C(N=[O:1])=[C:2]1\CO1.[OH2:3]
bonds: broken O1–H4, C2–O3; formed O3–H4
reaction energy: 159 ± 2 kJ/mol
barrier: 242 ± 2 kJ/mol

reactant: OC1(/[C:2](Cl)=N\[OH:1])CO1
product: O[C@]1([C@H:2](Cl)N=[O:1])CO1
bonds: broken O1–H3; formed C2–H3
reaction energy: 63 ± 2 kJ/mol
barrier: 322 ± 2 kJ/mol